Calculated reaction path (gas phase, electronic energies; machine-learned potential, ±2 kJ/mol)

CS(=O)/C=C\Br → C[S+](O)/[C-]=C\Br ([1,3] hydrogen shift)

Start (Å)
C 0.08 0.85 0.70
C 1.26 0.68 1.28
Br 2.76 0.01 0.36
S -0.27 0.60 -1.03
C -0.59 -1.17 -0.91
O -1.57 1.26 -1.28
H -0.77 1.23 1.25
H 1.45 0.88 2.32
H -0.87 -1.50 -1.90
H -1.42 -1.32 -0.22
H 0.31 -1.67 -0.57

Saddle point (Å), 188 kJ/mol above the start
C 0.11 0.87 0.74
C 1.25 0.66 1.40
Br 2.82 -0.07 0.61
S -0.16 0.58 -0.99
C -0.51 -1.18 -0.95
O -1.56 1.27 -0.79
H -1.23 1.35 0.38
H 1.37 0.88 2.45
H -1.02 -1.44 -1.87
H -1.14 -1.38 -0.09
H 0.44 -1.70 -0.87

Product (Å), 143 kJ/mol from the start
C 0.17 0.91 0.86
C 1.35 0.62 1.36
Br 2.85 -0.19 0.41
S -0.12 0.61 -0.80
C -0.47 -1.14 -0.82
O -1.61 1.22 -0.92
H -1.85 1.41 0.01
H 1.64 0.77 2.39
H -0.99 -1.37 -1.75
H -1.08 -1.36 0.05
H 0.49 -1.65 -0.77

Changing bonds at start, saddle and product (Å; atoms numbered as listed): C1-H7 1.08, 1.47, 2.24; O6-H7 2.66, 1.22, 0.98


NC1=C=COCO1 → C#CC(N)=O.C=O (retro-[4+2] cycloaddition)

Start (Å)
N -0.01 -1.51 -1.48
C -0.12 -0.66 -0.47
C 0.22 -1.03 0.85
C 0.69 0.04 1.52
O 0.70 1.34 0.97
C -0.45 1.50 0.23
O -0.54 0.55 -0.85
H 0.30 -2.44 -1.27
H -0.13 -1.20 -2.43
H 1.12 0.05 2.51
H -0.44 2.47 -0.24
H -1.33 1.35 0.86

Saddle point (Å), 73 kJ/mol above the start
N 0.08 -1.55 -1.54
C -0.20 -0.67 -0.57
C 0.16 -1.03 0.78
C 0.62 -0.19 1.61
O 0.76 1.48 0.94
C -0.35 1.73 0.40
O -0.75 0.42 -0.87
H 0.46 -2.44 -1.29
H -0.10 -1.31 -2.49
H 0.99 -0.03 2.60
H -0.38 2.52 -0.35
H -1.27 1.54 0.95

Product (Å), -54 kJ/mol from the start
N -0.08 -1.83 -1.52
C -0.32 -0.76 -0.73
C 0.17 -0.90 0.64
C 0.57 -0.95 1.77
O 0.94 2.56 1.06
C -0.13 2.50 0.50
O -0.90 0.24 -1.10
H 0.45 -2.61 -1.19
H -0.34 -1.78 -2.49
H 0.93 -0.97 2.77
H -0.27 2.90 -0.51
H -1.01 2.05 0.98

Changing bonds at start, saddle and product (Å; atoms numbered as listed): C4-O5 1.41, 1.81, 3.60; C6-O7 1.45, 1.88, 2.88


F/C=C/CC1NN1 → C=CC(F)NC=N

Start (Å)
F 0.24 1.27 3.24
C 0.42 0.42 2.22
C 0.58 0.85 0.98
C 0.77 -0.09 -0.17
C -0.32 0.04 -1.20
N -0.56 -1.13 -2.01
N -1.58 -0.62 -1.02
H 0.42 -0.61 2.54
H 0.56 1.92 0.79
H 1.73 0.11 -0.66
H 0.80 -1.13 0.17
H -0.41 1.02 -1.67
H -0.94 -0.83 -2.91
H -1.50 -1.27 -0.24

Saddle point (Å), 208 kJ/mol above the start
F -0.92 1.23 2.34
C -0.26 0.32 1.61
C 0.84 0.74 0.88
C 1.17 -0.12 -0.28
C -0.22 -0.04 -0.98
N -0.60 -1.08 -1.84
N -1.24 -0.33 0.02
H -0.33 -0.66 2.06
H 1.05 1.80 0.85
H 1.98 0.26 -0.89
H 1.34 -1.16 -0.03
H -0.39 0.97 -1.36
H -1.16 -0.70 -2.60
H -1.07 -1.30 0.27

Product (Å), -170 kJ/mol from the start
F -1.12 1.29 1.34
C -0.24 0.20 1.17
C 1.10 0.78 0.80
C 1.97 0.19 -0.00
C -1.03 -0.38 -1.05
N -1.80 -1.10 -1.76
N -0.75 -0.74 0.25
H -0.19 -0.28 2.15
H 1.33 1.72 1.29
H 2.94 0.64 -0.20
H 1.75 -0.75 -0.48
H -0.52 0.52 -1.39
H -1.87 -0.71 -2.70
H -1.37 -1.44 0.62

Bond lengths, start to saddle to product (Å; atoms in order): C4-C5 1.50, 1.55, 3.23; N6-N7 1.51, 2.11, 2.30; C2-N7 3.95, 1.98, 1.41